Calculated barriers (gas phase, electronic energies; from a machine-learned potential)

Reactant: C=C(O)C(=S)C(C)C
Product: CC(C)C1(S)CC1=O
Barrier: 156 ± 2 kJ/mol

Reactant: C=C(O)C(=S)C(C)C
Product: CC(C)C1=C(O)CS1
Barrier: 159 ± 2 kJ/mol

Reactant: C=C(O)C(=S)C(C)C
Product: CC(=O)C(S)=C(C)C
Barrier: 230 ± 2 kJ/mol

Reactant: C=C(O)C(=S)C(C)C
Product: CC(=O)C(=S)C(C)C
Barrier: 272 ± 2 kJ/mol

Reactant: C=C(O)C(=S)C(C)C
Product: C=C=O.CC(C)C=S
Barrier: 417 ± 2 kJ/mol

---

Reactant: C#CC[C@@H](O)[C@H](O)CC(C)(C)C
Product: C=C=C.CC(C)(C)CC(O)C=O
Barrier: 198 ± 2 kJ/mol

Reactant: C#CC[C@@H](O)[C@H](O)CC(C)(C)C
Product: C=C1C[C@@H](O)[C@@H](CC(C)(C)C)O1
Barrier: 268 ± 2 kJ/mol

Reactant: C#CC[C@@H](O)[C@H](O)CC(C)(C)C
Product: C#CC/C=C(/O)CC(C)(C)C.O
Barrier: 332 ± 2 kJ/mol

Reactant: C#CC[C@@H](O)[C@H](O)CC(C)(C)C
Product: C=C1C[C@H]([C@H](O)CC(C)(C)C)O1
Barrier: 333 ± 2 kJ/mol

Reactant: C#CC[C@@H](O)[C@H](O)CC(C)(C)C
Product: C#CCCO.CC(C)(C)CC=O
Barrier: 400 ± 2 kJ/mol

---

Reactant: CSC[C@@H](O)[C@@H](O)Oc1ccccc1
Product: CSCC(O)C=O.Oc1ccccc1
Barrier: 191 ± 4 kJ/mol

Reactant: CSC[C@@H](O)[C@@H](O)Oc1ccccc1
Product: CSCC(O)C=O.O=C1C=CC=CC1
Barrier: 205 ± 4 kJ/mol

---

Reactant: C=C(/N=C/CN)C(C)=O
Product: CC(=O)C1=NC(CN)C1
Barrier: 174 ± 3 kJ/mol

Reactant: C=C(/N=C/CN)C(C)=O
Product: C=C([O-])C(=C)/[NH+]=C/CN
Barrier: 225 ± 3 kJ/mol

Reactant: C=C(/N=C/CN)C(C)=O
Product: C/C([O-])=C(\C)[N+]#CCN
Barrier: 245 ± 3 kJ/mol

Reactant: C=C(/N=C/CN)C(C)=O
Product: C=C(/N=[C-]/C[NH3+])C(C)=O
Barrier: 276 ± 3 kJ/mol

Reactant: C=C(/N=C/CN)C(C)=O
Product: C=C(O)C(=C)/N=C/CN
Barrier: 291 ± 3 kJ/mol